Computed reactions, easiest found (gas phase, electronic energies)

CC1=C=CCC=C1O
* C#C/C(C)=C(/O)C=C, activation energy 25.6 ± 0.3 kcal/mol   reaction energy -12.1 ± 0.3 kcal/mol  (ring opening)
* CC1=C(O)CCC#C1, activation energy 50.3 ± 0.3 kcal/mol   reaction energy 12.9 ± 0.3 kcal/mol  ([1,5] hydrogen shift)
CC1(C)COC=C1N
* CC1(C)CC1(N)C=O, activation energy 53.0 ± 2.1 kcal/mol   reaction energy 4.0 ± 0.6 kcal/mol  ([1,3] shift of a group)
* CC1(C)CO[C]C1N, activation energy 59.9 ± 0.6 kcal/mol   reaction energy 40.8 ± 0.6 kcal/mol  ([1,2] hydrogen shift)
* CC1(C)COCC1=N, activation energy 73.0 ± 0.6 kcal/mol   reaction energy -3.5 ± 0.6 kcal/mol  ([1,3] hydrogen shift)
* CC/C(C)=C(/N)C=O, activation energy 73.7 ± 0.6 kcal/mol   reaction energy -7.2 ± 0.6 kcal/mol
* CC1(C)[C@H]2OC[C@]21N, activation energy 87.9 ± 0.6 kcal/mol   reaction energy 33.8 ± 0.6 kcal/mol
* CC(C)COC=C=N, activation energy 105.3 ± 0.6 kcal/mol   reaction energy 29.1 ± 0.6 kcal/mol
CC/C(C)=C(/C)N=S
* CC1=NS[C@H](C)[C@@H]1C, activation energy 49.0 ± 2.1 kcal/mol   reaction energy -33.6 ± 2.1 kcal/mol
* CC1=NSCC1(C)C, activation energy 58.1 ± 2.1 kcal/mol   reaction energy -34.9 ± 2.1 kcal/mol
* CC1=NSCCC1C, activation energy 65.9 ± 2.1 kcal/mol   reaction energy -30.8 ± 2.1 kcal/mol